Computed reactions, easiest found (electronic energies, gas phase; products apart; closed-shell steps only)

reactant: C=CC(C)N(C)C(=C)C
product: C/C=C/CC/C(C)=N/C
barrier: 34.9 ± 0.6 kcal/mol
reaction energy: -11.4 ± 0.6 kcal/mol

reactant: C=CC(C)N(C)C(=C)C
product: C/C=C/CC/C(C)=N\C
barrier: 38.8 ± 0.7 kcal/mol
reaction energy: -11.0 ± 0.6 kcal/mol

reactant: C=NC1(S)NO1
product: C=NC(=O)NS
barrier: 33.4 ± 2.0 kcal/mol
reaction energy: -58.0 ± 0.4 kcal/mol

reactant: C=NC1(S)NO1
product: C=N/C(S)=[NH+]/[O-]
barrier: 36.8 ± 0.4 kcal/mol
reaction energy: -14.9 ± 0.4 kcal/mol

reactant: C=NC1(S)NO1
product: C=NC(=S)NO
barrier: 37.1 ± 0.4 kcal/mol
reaction energy: -25.5 ± 0.4 kcal/mol

reactant: C=NC1(S)NO1
product: C=NC(=S)ON
barrier: 39.2 ± 0.4 kcal/mol
reaction energy: -15.8 ± 0.5 kcal/mol

reactant: C=NC1(S)NO1
product: SC1=NCNO1
barrier: 41.3 ± 0.4 kcal/mol
reaction energy: -27.4 ± 0.4 kcal/mol

reactant: COCC1OOCC=C1S
product: COCC(O)/C(S)=C\C=O
barrier: 44.2 ± 2.1 kcal/mol
reaction energy: -57.7 ± 0.7 kcal/mol

reactant: COCC1OOCC=C1S
product: COCC(=O)/C(S)=C\CO
barrier: 46.7 ± 2.1 kcal/mol
reaction energy: -53.3 ± 0.7 kcal/mol

reactant: COCC1OOCC=C1S
product: COC/C(O)=C(\S)CC=O
barrier: 54.9 ± 0.7 kcal/mol
reaction energy: -59.8 ± 0.7 kcal/mol

reactant: COCC1OOCC=C1S
product: COCC([O-])C(=[SH+])/C=C\O
barrier: 55.7 ± 0.7 kcal/mol
reaction energy: 10.4 ± 2.1 kcal/mol

reactant: COCC1OOCC=C1S
product: COCC1OOCCC1=S
barrier: 57.4 ± 0.7 kcal/mol
reaction energy: -1.1 ± 0.7 kcal/mol

reactant: COCC1OOCC=C1S
product: COCC(=O)C(S)/C=C\O
barrier: 58.4 ± 0.7 kcal/mol
reaction energy: -58.1 ± 0.7 kcal/mol

reactant: CC/N=C(\C#N)CC
product: C/C=[NH+]\[C-](C#N)CC
barrier: 66.7 ± 0.6 kcal/mol
reaction energy: 26.1 ± 0.6 kcal/mol

reactant: CC/N=C(\C#N)CC
product: CCC1=NC(C)N[C]1
barrier: 76.8 ± 0.6 kcal/mol
reaction energy: 26.4 ± 0.6 kcal/mol

reactant: CC/N=C(\C#N)CC
product: C=C.CCN=C=C=N
barrier: 79.1 ± 0.6 kcal/mol
reaction energy: 74.6 ± 0.6 kcal/mol

reactant: CC/N=C(\C#N)CC
product: CCC(=C=N)N1CC1
barrier: 87.9 ± 2.1 kcal/mol
reaction energy: 47.2 ± 0.6 kcal/mol

reactant: F[C@H]1OC[C@@H](F)O1
product: F.FC1OC=CO1
barrier: 64.4 ± 0.5 kcal/mol
reaction energy: 19.3 ± 0.5 kcal/mol

reactant: F[C@H]1OC[C@@H](F)O1
product: O=COCC(F)F
barrier: 81.6 ± 0.5 kcal/mol
reaction energy: -3.0 ± 0.5 kcal/mol

reactant: F[C@H]1OC[C@@H](F)O1
product: O=COC(F)CF
barrier: 82.6 ± 0.5 kcal/mol
reaction energy: 0.5 ± 0.5 kcal/mol

reactant: F[C@H]1OC[C@@H](F)O1
product: FC1CO1.O=CF
barrier: 86.2 ± 0.5 kcal/mol
reaction energy: 33.2 ± 0.5 kcal/mol

reactant: F[C@H]1OC[C@@H](F)O1
product: CC(=O)F.O=CF
barrier: 94.9 ± 0.5 kcal/mol
reaction energy: -7.9 ± 0.5 kcal/mol

reactant: FC(=S)N=C=CS
product: FC1=N/C(=C\S)S1
barrier: 18.9 ± 0.5 kcal/mol
reaction energy: -9.5 ± 0.5 kcal/mol

reactant: FC(=S)N=C=CS
product: F/C(S)=N/C1=CS1
barrier: 22.2 ± 0.5 kcal/mol
reaction energy: 17.7 ± 0.5 kcal/mol

reactant: FC(=S)N=C=CS
product: F/C(S)=N/C#CS
barrier: 28.0 ± 0.5 kcal/mol
reaction energy: 5.6 ± 0.5 kcal/mol

reactant: FC(=S)N=C=CS
product: Fc1nc(S)cs1
barrier: 33.1 ± 0.5 kcal/mol
reaction energy: -40.0 ± 0.5 kcal/mol

reactant: FC(=S)N=C=CS
product: FC1(S)N=C1C=S
barrier: 36.0 ± 0.7 kcal/mol
reaction energy: 15.0 ± 0.5 kcal/mol

reactant: FC(=S)N=C=CS
product: F/C(=C/S)N=C=S
barrier: 38.6 ± 0.5 kcal/mol
reaction energy: -25.0 ± 0.5 kcal/mol

reactant: FC(=S)N=C=CS
product: C#C/N=C(/F)SS
barrier: 47.5 ± 0.6 kcal/mol
reaction energy: 6.9 ± 0.5 kcal/mol

reactant: FC(=S)N=C=CS
product: F.S=C=NC#CS
barrier: 55.1 ± 0.5 kcal/mol
reaction energy: 6.1 ± 0.5 kcal/mol